Easiest reactions found, calculated (electronic energies, gas phase; products apart; closed-shell steps only; from a machine-learned potential)

reaction, reaction energy, barrier (kcal/mol)
C=CC(=O)OCO>>C=CC(=O)O.C=O,16.9 ± 0.3,23.9 ± 0.3
C=CC(=O)OCO>>C=O.O=C=CCO,42.5 ± 0.3,61.1 ± 0.4
C=CC(=O)OCO>>CC=C=O.O=CO,14.2 ± 0.3,63.4 ± 0.3
C=CC(=O)OCO>>O=C1CCOCO1,-2.2 ± 0.3,68.7 ± 0.3
C#CCCOC(=O)/C=C/c1cccs1>>C#CC=C.O=C(O)/C=C/c1cccs1,13.9 ± 1.0,52.3 ± 1.0
C=CC(=O)OCCF>>C=CC(=O)O.C=CF,14.7 ± 0.6,57.4 ± 0.6
C=CC(=O)OCCF>>C=COC(=O)C=C.F,11.9 ± 0.6,67.1 ± 0.6
C=CC(=O)OCCF>>CC=C=O.O=CCF,31.8 ± 0.6,68.8 ± 0.6
C=CC(=O)OCCF>>C=C=C(O)OCCF,44.1 ± 0.6,78.3 ± 0.6
C=CC(=O)OCCF>>C=C=C=O.OCCF,55.8 ± 0.6,84.4 ± 0.6
C=CC(=O)OCCF>>C=CC(=O)OC(C)F,-8.9 ± 0.6,88.1 ± 0.7
COC(=O)/C=C/CC#N>>COC(O)=C=CCC#N,43.7 ± 0.6,75.4 ± 0.6
COC(=O)/C=C/CC#N>>COC(=O)/C=C/C1C=N1,41.4 ± 0.6,76.7 ± 2.1
COC(=O)/C=C/CC#N>>CO.N#CCC=C=C=O,57.9 ± 0.6,83.7 ± 0.6
COC(=O)/C=C/CC#N>>C#CC(=O)OC.C=C=N,69.5 ± 0.6,87.6 ± 0.7
COC(=O)/C=C/CC#N>>COC(=O)C1=CC[C]N1,34.9 ± 0.6,91.5 ± 0.6
NC/C=C/C(=O)OCS>>C=S.NC/C=C/C(=O)O,18.3 ± 0.6,28.4 ± 0.6
CC(=O)NCOC(=O)/C=C\C1CO1>>CC(=O)/C=C\C(=O)OCNC(C)=O,-25.6 ± 0.9,62.2 ± 2.2
CC(=O)NCOC(=O)/C=C\C1CO1>>CC(=O)NCOC(=O)C=C=CCO,1.2 ± 0.9,68.3 ± 0.9
CC(=O)NCOC(=O)/C=C\C1CO1>>CC(=O)NCO.O=C=C/C=C1\CO1,46.5 ± 0.9,75.5 ± 0.9
CC(=O)NCOC(=O)/C=C\C1CO1>>CC(=O)NCOC(=O)C/C=C\C=O,-21.1 ± 0.9,86.0 ± 2.2
CC(=O)NCOC(=O)/C=C\C1CO1>>C.O=C=NCOC(=O)/C=C\C1CO1,20.5 ± 0.9,89.2 ± 0.9
CC(=O)NCOC(=O)/C=C\C1CO1>>C[C]O.N=COC(=O)/C=C\C1CO1,89.0 ± 0.9,110.2 ± 0.9